Lowest calculated barriers found (gas phase, no zero-point energy; reactants and products apart)

# [BH3-][SH+]CP(C)C
  BSCP(C)C.[H][H]   energy change -1.3 ± 0.4 kcal/mol, activation energy 22.4 ± 0.4 kcal/mol
  [BH3-][SH+]P(=C)(C)C   energy change +14.6 ± 0.4 kcal/mol, activation energy 51.0 ± 0.4 kcal/mol
  CPC.[BH3-][S+]=C   energy change +31.9 ± 0.4 kcal/mol, activation energy 59.3 ± 0.5 kcal/mol
  C.[BH3-][S+]1CP1C   energy change +4.5 ± 0.4 kcal/mol, activation energy 62.0 ± 0.4 kcal/mol


# CSc1cocn1.N#CN1CSC1
  CSC1=N[C@@H]2O[C@H]1N=C2N1CSC1   energy change -7.0 ± 0.9 kcal/mol, activation energy 24.8 ± 0.9 kcal/mol
  CSC1=N[C@@H]([C@@H]2SCN2C#N)OC1   energy change -16.0 ± 0.9 kcal/mol, activation energy 56.7 ± 0.9 kcal/mol


# CC1OCN(O)C1(O)O
  CC(OCNO)C(=O)O   energy change -4.1 ± 0.6 kcal/mol, activation energy 35.1 ± 0.6 kcal/mol
  CC1OCN(O)C1=O.O   energy change +2.4 ± 0.6 kcal/mol, activation energy 46.6 ± 0.6 kcal/mol
  CC1OC=NC1(O)O.O   energy change -34.6 ± 0.6 kcal/mol, activation energy 57.7 ± 0.6 kcal/mol
  C=CC(O)(O)N(O)CO   energy change +15.4 ± 0.6 kcal/mol, activation energy 74.4 ± 0.6 kcal/mol
  C[C@@H]1O[C@@H](O)NC1(O)O   energy change -42.6 ± 0.6 kcal/mol, activation energy 76.4 ± 0.7 kcal/mol
  CCOCN(O)C(=O)O   energy change -6.9 ± 0.6 kcal/mol, activation energy 77.0 ± 0.7 kcal/mol


# C=C=C(N)/C(Cl)=C(/C)O
  C=C/C(N)=C(/Cl)C(C)=O   energy change -29.6 ± 0.6 kcal/mol, activation energy 6.9 ± 0.6 kcal/mol
  C=C(O)C1(Cl)C(C)=C1N   energy change +8.2 ± 0.6 kcal/mol, activation energy 58.1 ± 0.6 kcal/mol


# CNN1CSC(F)=C1C
  C=N.CC1=NCSC1F   energy change -16.7 ± 0.6 kcal/mol, activation energy 35.0 ± 0.7 kcal/mol


# C[C@H]1C[C@@](C)(COCS)C1
  C=S.C[C@H]1C[C@@](C)(CO)C1   energy change +20.2 ± 0.7 kcal/mol, activation energy 40.2 ± 0.7 kcal/mol
  C/C(=C\OCS)CC(C)C   energy change -5.1 ± 0.7 kcal/mol, activation energy 70.1 ± 0.7 kcal/mol
  C=C(C)COCS.C=CC   energy change +22.7 ± 0.7 kcal/mol, activation energy 71.0 ± 2.1 kcal/mol